Partners for C/N=C/CC(=O)O: lowest calculated barriers found (electronic energies, gas phase; relative to separate molecules; machine-learned potential, ±3 kJ/mol)

- phosphaethene → C=NC(CC(=O)O)PC (barrier 77 kJ/mol, reaction energy -105 kJ/mol)
- methyl vinyl ether → C/N=C/CC(=O)OC(C)OC (barrier 100 kJ/mol, reaction energy -76 kJ/mol)
- cyclopentadiene → CNC(CC(=O)O)C1C=CC=C1 (barrier 101 kJ/mol, reaction energy -61 kJ/mol)
- phosphoric acid → C/N=C/CC(O)(O)OP(=O)(O)O (barrier 128 kJ/mol, reaction energy -14 kJ/mol)
- methylamine → C/N=C/CC(O)(O)NC (barrier 140 kJ/mol, reaction energy -3 kJ/mol)
- 1,3-butadiene → C=CC(C)N(C)/C=C/C(=O)O (barrier 154 kJ/mol, reaction energy -81 kJ/mol)
- silane → C/N=C/CC(O)O[SiH3] (barrier 170 kJ/mol, reaction energy -90 kJ/mol)
- pyrrole → C/N=C/C[C@@]1(O)O[C@H]2C=C[C@@H]1N2 (barrier 179 kJ/mol, reaction energy +107 kJ/mol)